Calculated reaction path (gas phase, electronic energies; from a machine-learned potential, ±0.5 kcal/mol)

CC(C)(C(=O)O)C1C=C1 → CC1(C)C(=O)O[C@@H]2C[C@@H]21

Reactant (Å):
C 0.96 -1.46 -0.27
C 0.44 -0.06 0.08
C 1.60 0.92 0.12
C -0.28 -0.03 1.43
O -0.25 0.91 2.18
O -1.03 -1.11 1.74
C -0.56 0.39 -0.99
C -2.05 0.22 -0.87
C -1.61 1.43 -0.72
H 1.53 -1.40 -1.20
H 0.16 -2.18 -0.44
H 1.62 -1.85 0.51
H 1.26 1.92 0.40
H 2.36 0.61 0.85
H 2.07 0.97 -0.86
H -0.93 -1.78 1.05
H -0.11 0.35 -1.98
H -2.87 -0.47 -0.89
H -1.80 2.46 -0.52

Transition state (Å), 43 kcal/mol above it:
C 1.08 -1.55 -0.21
C 0.59 -0.15 0.12
C 1.72 0.87 0.10
C -0.29 -0.04 1.35
O -0.64 1.11 1.69
O -1.04 -1.06 1.57
C -0.51 0.32 -0.88
C -1.95 -0.06 -0.55
C -1.51 1.21 -0.29
H 1.56 -1.55 -1.19
H 0.26 -2.26 -0.21
H 1.82 -1.88 0.53
H 1.35 1.86 0.35
H 2.49 0.60 0.82
H 2.18 0.90 -0.89
H -1.78 -0.78 0.55
H -0.17 0.49 -1.90
H -2.80 -0.41 -1.10
H -1.82 2.24 -0.21

Product (Å), at -37 kcal/mol:
C 0.73 -1.65 -0.21
C 0.51 -0.18 0.10
C 1.84 0.57 0.14
C -0.15 -0.01 1.47
O -1.20 0.86 1.40
O 0.18 -0.54 2.49
C -0.45 0.53 -0.83
C -1.90 0.09 -0.82
C -1.45 1.21 0.06
H 1.25 -1.75 -1.16
H -0.21 -2.19 -0.27
H 1.34 -2.10 0.57
H 1.70 1.62 0.39
H 2.50 0.13 0.90
H 2.33 0.51 -0.83
H -2.15 -0.84 -0.33
H -0.06 1.03 -1.71
H -2.49 0.34 -1.69
H -1.79 2.23 -0.05

Bond lengths, start to saddle to product (Å; atoms in order): O6–H16 0.96, 1.29, 3.67; O5–C9 3.24, 2.16, 1.41; C8–H16 2.99, 1.32, 1.08